Addition: 10 computed examples (electronic energies, gas phase; relative to separate molecules; closed-shell steps only; machine-learned potential)

reaction energy, barrier in kJ/mol
B[C@@]1(F)C[C@H]1O.SC=C=C=CS → O[C@@H]1C[C@]1(F)BC(/C=C\S)=C/S: -238 ± 4, -10 ± 4
C=NCC[SiH3].NSON=C=O → C=NCC[SiH2]O/C=N/OSN: -208 ± 3, 96 ± 3
C/C=C(\C)N1NN1C.N=C(O)C(=O)S → CCC(C)(NC(=O)C(=O)S)N1NN1C: -154 ± 4, 119 ± 4
O=C1CPC1.ONC(S)PCl → ONC(S)P(Cl)C1(O)CPC1: -50 ± 3, 146 ± 3
C=C(Cl)CO.OC1=C(Br)CO1 → O/C=C(\Cl)C[C@@]1(Br)CO[C@@H]1O: -172 ± 3, 148 ± 3
C1=NCCC1.C=C(F)ONC → CNOC(F)CN1C=CCC1: -72 ± 3, 206 ± 3
C#COC(C)Cl.OC1CNSN1 → C[C@@H](Cl)O[C]C[C@@]1(O)CNSN1: -31 ± 4, 217 ± 9
CC1=NCC1O.O=c1ccc(O)ns1 → CC1=NC[C@@H]1O[C@@H]1CC(O)=NSC1=O: -31 ± 4, 229 ± 4
N/C=C/C=C/P.N=C[C@@H]1C[C@H]1N → N=C[C@H]1[C@H](N)[C@H]1[C@@H](N)/C=C\CP: -59 ± 4, 235 ± 4
C=C/C(P)=C/O.C=CC/C=C\Br → C=CCCC(Br)P/C(C=C)=C\O: -115 ± 4, 303 ± 4